Loss of water, calculated (gas phase, no zero-point energy; closed-shell steps only; machine-learned potential, ±0.6 kcal/mol)

barrier in kcal/mol
CN(O)C(C)(CCl)NO | C=NC(C)(CCl)NO.O | 60
C=CC#CC(CO)SC | C=CC#CC(=C)SC.O | 65
O=C=CNCNO | N=CNC=C=O.O | 65
CCC(C)(O)C(F)=C(C)C | C=C(C)/C(F)=C(\C)CC.O | 70
CCCC(Br)CCO | C=CC(Br)CCC.O | 70
CCO/C=C1\OC[C@H](O)[C@H]1C | CCO/C=C1\OCC=C1C.O | 70
OCCCC(O)Br | C=CCC(O)Br.O | 71
CC(O)(C=N)C(=O)C(=N)Cl | C=C(C=N)C(=O)C(=N)Cl.O | 74
CCCC(Br)CO | C=C(Br)CCC.O | 75
CC#CC(Br)CCC(=O)O | CC#CC(Br)CC=C=O.O | 79